Calculated relative energies of isomers, kcal/mol (gas phase, electronic energies; best shapes found; from a machine-learned potential)

C[C@@H]1CC(=O)/C(=C\O)[C@@H]1N < C[C@@H]1CC(=O)[C@H](C=O)[C@@H]1N < C[C@@H]1C[C@@H]2O[C@]2(C=O)[C@@H]1N < CCC[C@@H]1O[C@@]1(C=N)C=O
0.0, 2.6 ± 0.7, 28.2 ± 0.7, 41.0 ± 0.7

CN(C)C1=CC1C(N)=O < CN(C)C1=CC1C(=N)O < C[N+](C)=C1CC1C(=N)[O-] < CN(C)C1=CC/1=C(\N)O
0.0, 11.7 ± 0.6, 24.6 ± 0.6, 35.2 ± 0.6

FCCSCc1ccco1 < FCCS/C=C1/C=CCO1 < C=C1OC=C[C@@H]1[C@H](S)CF < FC[C@@H]1SC[C@]12C=CCO2 < C=C=CC(=O)CSCCF < F[C@@H]1CSC[C@H]2C=C[C@H]1O2
0.0, 13.7 ± 0.7, 15.1 ± 0.7, 15.2 ± 0.7, 26.1 ± 0.7, 51.2 ± 0.7

[O-][n+]1ccc([SiH3])o1 < O=[N+]([O-])C1C=C1[SiH3] < O=NOC1C=C1[SiH3] < O=NOC1([SiH3])C=C1
0.0, 33.6 ± 0.5, 37.6 ± 0.5, 46.1 ± 0.5

CCC1=C2CC2(C)CNC1=O < CCC1=C2CC2(C)CN=C1O < CC[C@@]12C(=O)N1C[C@@]1(C)C[C@H]12 < CCC1=C([O-])[NH+]=C[C@@]2(C)C[C@H]12
0.0, 12.4 ± 0.8, 13.1 ± 0.8, 54.3 ± 0.8

N/C(=C/C(=O)F)C1CCO1 < NC(CC(=O)F)C1=CCO1 < N[C@@H]1[C@H](C(=O)F)[C@]12CCO2 < N[C@@H]1C=C(F)O[C@]12CCO2 < N[C@@H]1[C@@H](C(=O)F)[C@]12CCO2 < C=C(F)OC1(C=N)CCO1
0.0, 15.5 ± 0.7, 18.2 ± 0.7, 19.4 ± 0.7, 20.2 ± 0.7, 35.1 ± 0.7

N[C@@H]1NN(N)C[C@H]1F < N=CC(F)CN(N)N < N/C=C(/F)CN(N)N
0.0, 11.3 ± 0.6, 12.2 ± 0.6

NCSCOc1ccccc1 < C1=C[C@@H]2NCSCO[C@H]2C=C1 < NCSCOC1=CC=C=CC1
0.0, 23.1 ± 0.8, 73.8 ± 0.8

CC#CC1=CC1P(C)C < CC=C=C1C=C1P(C)C < CC1=C=C=CC1P(C)C
0.0, 4.9 ± 0.6, 28.3 ± 2.1

CC(=O)C(C)SN=N < C/C(O)=C(/C)SN=N < C/C=C(\C)ONN=S
0.0, 8.8 ± 0.6, 54.2 ± 0.6